Calculated barriers (gas phase, no zero-point energy; relative to separate molecules; closed-shell steps only; from a machine-learned potential)

CC(C)C/C(N)=C/S
1. CC(C)CC(=N)CS; barrier 2.85 ± 0.02 eV

* * *

C=C[C@@H]1NO[C@@H](C)[C@@H](Cl)P1
1. C=C[C@@H]1NO[C@@H](C)C=P1.Cl; barrier 2.28 ± 0.03 eV
2. C=C.C[C@@H]1ON=CP[C@@H]1Cl; barrier 3.26 ± 0.09 eV

* * *

O=C1C(F)=C1S.PC(Cl)=C=CCl
1. OC1=C(S)C1(F)/C(=C/Cl)C(=P)Cl; barrier 1.01 ± 0.04 eV
2. O=C1C(=S)C1(F)/C(CCl)=C(\P)Cl; barrier 1.58 ± 0.04 eV
3. FC1=C2O/C(=C/Cl)[C@@](P)(Cl)[C@@]12S; barrier 1.68 ± 0.04 eV
4. O=C1[C@@H](F)[C@]1(S)[C@](P)(Cl)C#CCl; barrier 1.80 ± 0.04 eV

* * *

C=CC(F)Br.NC1=NCSC1
1. C[C@@H]([C@@H](F)Br)[C@]1(N)CSC=N1; barrier 1.55 ± 0.03 eV
2. C[C@@H]([C@H](F)Br)[C@@]1(N)CSC=N1; barrier 1.58 ± 0.04 eV
3. C[C@@H]([C@H](F)Br)[C@]1(N)CSC=N1; barrier 1.60 ± 0.03 eV
4. N[C@@]1(CC[C@@H](F)Br)CSC=N1; barrier 1.61 ± 0.03 eV
5. NC1=CSCN1CCC(F)Br; barrier 1.75 ± 0.03 eV
6. C[C@@H]([C@H](F)Br)N1CSCC1=N; barrier 1.81 ± 0.03 eV
7. C[C@@H]([C@@H](F)Br)N1CSC=C1N; barrier 1.87 ± 0.03 eV
8. C=N[C@@]1(N)CS[C@@H]([C@@H](F)Br)C1; barrier 2.23 ± 0.03 eV

* * *

C=CSC(C)C(=C)O
1. C/C=C(\O)CCC=S; barrier 1.10 ± 0.02 eV
2. C/C=C(/O)CCC=S; barrier 1.22 ± 0.02 eV
3. C[C@@H]1CC(=O)[C@H](C)S1; barrier 1.74 ± 0.02 eV
4. C/C=C(\C)O.C=C=S; barrier 2.08 ± 0.02 eV
5. C=CSC(C)C(C)=O; barrier 2.65 ± 0.02 eV
6. C=C1O[C@@H](C)S[C@@H]1C; barrier 2.70 ± 0.03 eV

* * *

C[C@@H]1CC[C@H]1[Si@H](C)C=O
1. C[Si@@H]1[C@H](O)C[C@@H]2CC[C@H]21; barrier 3.72 ± 0.03 eV
2. C=CCCC[SiH](C)C=O; barrier 3.81 ± 0.03 eV

* * *

CCC1CNC1=C=S
1. C/C=C/CNC#CS; barrier 2.02 ± 0.02 eV
2. CC/C=C1/NCC1=S; barrier 2.16 ± 0.09 eV

* * *

CCSCP(C)C
1. C=C.CP(C)CS; barrier 3.30 ± 0.02 eV
2. CCSP(C)CC; barrier 3.31 ± 0.02 eV
3. C=C.C=S.CPC; barrier 3.86 ± 0.02 eV

* * *

C/C(=C/N)CP
1. C=C(C)C=N.P; barrier 2.13 ± 0.02 eV
2. CC(C=N)CP; barrier 2.25 ± 0.09 eV
3. C=C(C=N)CP.[H][H]; barrier 4.43 ± 0.02 eV

* * *

C/C(O)=C(\N)C(=O)Cl
1. CC(=O)/C(N)=C(\O)Cl; barrier 0.37 ± 0.02 eV
2. CC(=O)C(N)=C=O.Cl; barrier 1.12 ± 0.02 eV

* * *

C/N=C(\C)N(O)P
1. C/N=C(\C)N=P.O; barrier 2.01 ± 0.02 eV

* * *

C1=CCON=C1.C[C@@H]1[C@@H]2N[C@]12C
1. C[C@@H]1[C@@H]2N([C@H]3CC=NOC3)[C@]12C; barrier 1.79 ± 0.04 eV